Retro-[2+2] cycloaddition, calculated barrier and reaction energy (gas phase, electronic energies; products apart; closed-shell steps only; machine-learned potential, ±0.6 kcal/mol)

(barrier, reaction energy; kcal/mol)
C[C@@H]1O[C@](Br)(OCS)S1 → CC=S.O=C(Br)OCS: 34, -5
C=NN1COC1O → C=N/N=C/O.C=O: 38, 3
CC1(N)N=CN1N → C#N.C/C(N)=N\N: 48, -7
CC1(C)COC1[SiH3] → C=O.CC(C)=C[SiH3]: 53, 5
O=C(Cl)C1(F)CCO1 → C=C.O=C(F)C(=O)Cl: 56, 7
N=C1OCC1Br → C=CBr.N=C=O: 56, -7
CC(=S)[C@@]1(ON)OC[C@H]1N → C=CN.CC(=S)C(=O)ON: 57, -7
C[C@@H]1C[C@@H](/N=N/S)O1 → C=CC.O=C/N=N/S: 59, 9
C[C@@](Cl)(C=O)[C@H]1CCO1 → C=C.CC(Cl)(C=O)C=O: 65, 11
CC1(C)COC1[SiH3] → C=C(C)C.O=C[SiH3]: 66, 9
C[C@@](Cl)(C=O)[C@H]1CCO1 → C=CC(C)(Cl)C=O.C=O: 68, 13
CC#C[C@@H]1CN[C@@]1(O)CN → C=N.CC#C/C=C(\O)CN: 71, 16